Calculated barriers (electronic energies, gas phase; relative to separate molecules; from a machine-learned potential)

**CCC(Cl)(SN)C(C)C**
→ CCC(SN)=C(C)C.Cl: Ea = 155 ± 3 kJ/mol
→ CC(C)C(C)(CCl)SN: Ea = 255 ± 3 kJ/mol

**C=C(C)OPC.CC(N)NF**
→ C=C(C)OP(C)F.CC(N)N: Ea = 199 ± 9 kJ/mol
→ CPOC(C)(C)N(F)C(C)N: Ea = 208 ± 3 kJ/mol
→ CPO[C@H](C)CN(F)[C@H](C)N: Ea = 332 ± 4 kJ/mol